Reactions found by calculation (gas phase, no zero-point energy; relative to separate molecules; products apart, ions in contact; closed-shell steps only)

reactant: C[C:1]#[C:2]C(O)/[C:3](C)=N/[CH3:4]
product: C/[CH:1]=[C:2]1\[C@H](O)[C@:3]1(C)N=[CH2:4]
bonds: broken C4–H5; formed C1–H5, C2–C3
barrier: 56.4 ± 0.6 kcal/mol
reaction energy: +11.1 ± 0.6 kcal/mol

reactant: C/N=C(\C)[CH:2](C#C[CH3:1])[OH:3]
product: C/N=C(\C)[CH:2]=C=C=[CH2:1].[OH2:3]
bonds: broken C1–H4, C2–O3; formed O3–H4
barrier: 64.6 ± 0.6 kcal/mol
reaction energy: +19.9 ± 0.6 kcal/mol

reactant: C/N=[C:3](/[CH:2](O)C#[C:1]C)[CH3:4]
product: CN=[C:3]=[CH2:4].C[CH:1]=C=[CH:2]O
bonds: broken C2–C3, C4–H5; formed C1–H5
barrier: 74.3 ± 0.6 kcal/mol
reaction energy: +35.9 ± 0.6 kcal/mol

reactant: CC#[C:1][CH:2](/C(C)=N/C)[OH:3]
product: C/N=C(\C)[CH:2]=[O:3].CC#[CH:1]
bonds: broken C1–C2, O3–H4; formed C1–H4
barrier: 83.6 ± 0.6 kcal/mol
reaction energy: +15.9 ± 0.6 kcal/mol

---

reactant: [NH+]#C[N:1](Cc1ccco1)[CH2:2]N
product: N=C=[N:1]Cc1ccco1.[NH2+]=[CH2:2]
bonds: broken N1–C2
barrier: 5.9 ± 0.8 kcal/mol
reaction energy: +5.3 ± 0.8 kcal/mol

---

reactant: CC1(C)C[C:1]([CH3:2])([CH2:3]F)C1
product: CC1(C)C[C:1](=[CH2:2])C1.F[CH3:3]
bonds: broken C1–C3, C2–H4; formed C3–H4
barrier: 95.1 ± 2.1 kcal/mol
reaction energy: +29.2 ± 0.6 kcal/mol

reactant: CC1(C)C[C:1](C)([CH2:2]F)[CH2:3]1
product: CC(C)(C/[C:1](C)=[CH:2]\F)[CH3:3]
bonds: broken C1–C3, C2–H4; formed C3–H4
barrier: 105.5 ± 0.6 kcal/mol
reaction energy: -2.4 ± 0.6 kcal/mol

---

reactant: CN(C)[C:1]1(C=[S:2])N[CH2:3]1
product: CN(C)[C:1]1=C[S:2][CH2:3]N1
bonds: broken C1–C3; formed S2–C3
barrier: 29.3 ± 2.1 kcal/mol
reaction energy: -25.8 ± 0.6 kcal/mol

reactant: CN(C)[C:1]1([CH:2]=S)C[NH:3]1
product: CN(C)[C:1](C[NH2:3])=[C:2]=S
bonds: broken C1–N3, C2–H4; formed N3–H4
barrier: 40.0 ± 2.1 kcal/mol
reaction energy: -3.5 ± 0.6 kcal/mol

reactant: CN(C)[C:1]1(C=S)[CH2:2][NH:3]1
product: CN(C)/[C:1](C=S)=[N:3]/[CH3:2]
bonds: broken C1–C2, N3–H4; formed C2–H4
barrier: 72.2 ± 0.6 kcal/mol
reaction energy: -12.5 ± 0.6 kcal/mol

---

reactant: CC1=C(O)[O:1][O:2]NC1
product: C/C(C[NH+]=[O:2])=C(\O)[O-:1]
bonds: broken O1–O2
barrier: 8.1 ± 0.6 kcal/mol
reaction energy: -43.4 ± 0.6 kcal/mol

---

reactant: CC/[C:1](F)=[N:2]/C.OCC(C=[CH2:3])=[NH:4]
product: CC[C:1]1(F)[N:2](C)[CH2:3]C=C(CO)[NH:4]1
bonds: formed C1–N4, N2–C3
barrier: 25.4 ± 0.8 kcal/mol
reaction energy: -25.7 ± 0.8 kcal/mol

reactant: C=C[C:3](CO)=[NH:4].CC/[C:1](F)=N/[CH3:2]
product: C=C[C@:3](CO)([C@:1](F)(CC)N=[CH2:2])[NH2:4]
bonds: broken C2–H5; formed C1–C3, H5–N4
barrier: 33.6 ± 0.8 kcal/mol
reaction energy: -7.0 ± 0.8 kcal/mol